Loss of ethylene, calculated (gas phase, electronic energies; products apart; closed-shell steps only)

(barrier, reaction energy; kcal/mol)
CCC(C)/C(=N/C)NC>>C=C.CC=C(NC)NC  60.3 ± 0.6  32.5 ± 0.6
CCCC(OCC)=C(C)C>>C=C.CCCC(O)=C(C)C  68.5 ± 0.4  15.7 ± 0.4
CCON1SCC1(C)OCC>>C=C.CCON1SCC1(C)O  70.6 ± 0.8  16.7 ± 0.8
C=C(C)C(C)(C#CCl)CC>>C=C.C=C(C)C(C)=C=CCl  55.0 ± 0.7  14.2 ± 0.7
CCC(N)(Cl)C(F)=S>>C=C.N/C(Cl)=C(\F)S  56.5 ± 0.6  38.0 ± 0.6
CCC(/C(C)=N\N)C(C)C>>C/C(=C\C(C)C)NN.C=C  69.0 ± 0.7  33.3 ± 0.7
CCN(P(C)O)C(C)(C)N>>C=C.CP(O)NC(C)(C)N  78.0 ± 0.7  15.5 ± 0.7
CCC(C)=C=NCCN>>C=C.CC#CNCCN  66.1 ± 0.8  38.4 ± 0.6
CCO/C(C)=C(/CBr)OC>>C=C.CO/C(CBr)=C(/C)O  66.7 ± 0.7  11.3 ± 0.7
C=CC(C)(CC)CBr>>C/C=C(\C)CBr.C=C  58.4 ± 0.6  23.2 ± 0.6
CCN(C)C(=N)O>>C/N=C(/N)O.C=C  59.5 ± 0.5  23.7 ± 0.5
CCC(C)C(Cl)=C=N>>C/C=C(/Cl)C=N.C=C  65.9 ± 2.1  15.5 ± 0.6